Isomers by computed energy, kJ/mol (gas phase, no zero-point energy; best shapes found)

isomer,energy
C=C1COCC1(C)C=O,0
C#C[C@@]1(C)COC[C@H]1O,98 ± 2
C#CC(C)(C=O)COC,137 ± 2

isomer,energy
FC(F)(F)OC1CCc2ccoc21,0
C#C[C@@H]1CC[C@@H](OC(F)(F)F)C1=O,109 ± 4
FC(F)(F)O[C@@H]1CCC2=C=CO[C@H]21,270 ± 4